Substituent effects on [R]CC(O)F (loss of water), calculated (gas phase, no zero-point energy; products apart; closed-shell steps only; lowest routes found)

R = 4-(trifluoromethyl)phenyl: OC(F)Cc1ccc(C(F)(F)F)cc1 → F/C=C/c1ccc(C(F)(F)F)cc1.O

R,barrier / kcal/mol,reaction energy / kcal/mol
4-(trifluoromethyl)phenyl,76.2 ± 1.0,22.2 ± 1.0
2-furyl,76.5 ± 0.6,21.0 ± 0.6
H,78.7 ± 0.3,24.6 ± 0.3
4-aminophenyl,78.9 ± 0.8,22.6 ± 0.8
phenoxy,83.9 ± 0.8,25.5 ± 0.8